Computed reactant, transition state and product (gas phase, electronic energies; from a machine-learned potential, ±0.5 kcal/mol)

C=NOC(C)(S)S → C=[NH+][O-].CC(=S)S

Reactant (Å):
C -1.33 0.45 2.24
N -0.33 0.18 1.50
O -0.70 0.16 0.16
C 0.41 -0.13 -0.67
C -0.14 -0.13 -2.08
S 1.06 -1.80 -0.35
S 1.68 1.17 -0.58
H -1.14 0.49 3.30
H -2.32 0.62 1.84
H -0.54 0.86 -2.31
H 0.65 -0.37 -2.79
H -0.94 -0.86 -2.16
H 1.47 -1.54 0.90
H 2.10 0.88 0.66

Transition state (Å), 21 kcal/mol above it:
C -1.33 0.15 2.31
N -0.56 -0.13 1.33
O -0.56 0.52 0.20
C 0.67 -0.04 -0.77
C -0.10 -0.22 -2.06
S 1.37 -1.47 -0.05
S 1.75 1.39 -0.91
H -1.24 -0.46 3.19
H -2.03 0.97 2.23
H -0.58 0.72 -2.35
H 0.59 -0.53 -2.84
H -0.85 -0.99 -1.92
H 0.22 -0.94 1.24
H 2.60 1.00 0.04

Product (Å), at 11 kcal/mol:
C -1.65 0.19 2.49
N -0.99 0.09 1.37
O -1.13 0.79 0.33
C 1.21 -0.25 -1.06
C 0.18 -0.31 -2.15
S 1.54 -1.50 -0.06
S 2.08 1.25 -1.05
H -1.39 -0.50 3.28
H -2.40 0.95 2.57
H -0.31 0.66 -2.28
H 0.68 -0.57 -3.08
H -0.56 -1.06 -1.91
H -0.27 -0.65 1.31
H 2.95 0.90 -0.10

Changing bonds at start, saddle and product (Å; atoms numbered as listed): O3–C4 1.42, 1.67, 2.91; S6–H13 1.34, 1.80, 2.43; N2–H13 2.56, 1.13, 1.03


C#CC#CC(O)S → C#CC#CC=S.O (loss of water)

Reactant (Å):
C 3.03 1.68 -1.45
C 2.02 1.23 -0.97
C 0.86 0.71 -0.44
C -0.16 0.27 0.03
C -1.38 -0.33 0.58
O -2.06 -1.12 -0.35
S -0.87 -1.26 2.07
H 3.93 2.08 -1.86
H -2.07 0.45 0.88
H -1.48 -1.83 -0.63
H -2.12 -1.57 2.43

Transition state (Å), 42 kcal/mol above it:
C 2.99 1.33 -1.64
C 1.99 1.02 -1.05
C 0.85 0.67 -0.38
C -0.16 0.36 0.23
C -1.34 -0.03 0.95
O -2.02 -1.22 0.18
S -1.13 -0.86 2.51
H 3.88 1.61 -2.16
H -2.11 0.74 0.93
H -1.37 -1.56 -0.46
H -1.87 -1.75 1.17

Product (Å), at 6 kcal/mol:
C 3.63 1.88 -1.30
C 2.67 1.36 -0.77
C 1.60 0.78 -0.16
C 0.64 0.27 0.39
C -0.49 -0.30 1.01
O -3.32 -1.38 -0.05
S -0.61 -0.60 2.60
H 4.48 2.33 -1.76
H -1.32 -0.55 0.34
H -3.80 -1.78 -0.77
H -3.76 -1.70 0.74

Changing bonds at start, saddle and product (Å; atoms numbered as listed): C5–O6 1.40, 1.57, 3.20; S7–H11 1.34, 1.77, 3.82; O6–H11 2.82, 1.14, 0.96